Reactions found by calculation (electronic energies, gas phase; relative to separate molecules; products apart, ions in contact; machine-learned potential)

CC(S[N:2]1CCC[SiH2][O:3]1)=[CH2:1]>>CC1=S=[N:2]CCC[SiH2][O:3][CH2:1]1
broken N2-O3; formed C1-O3
reaction energy -13.2 ± 0.7 kcal/mol   barrier 35.8 ± 2.2 kcal/mol

C=C(C)S[N:1]1[CH2:2]CC[SiH2][O:3]1>>C=C(C)S/[N:1]=[CH:2]/CC[SiH2][OH:3]
broken N1-O3, C2-H4; formed O3-H4
reaction energy -37.0 ± 0.7 kcal/mol   barrier 42.8 ± 2.1 kcal/mol

CC(=[CH2:1])[S:2][N:3]1O[SiH2]CC[CH2:4]1>>C1C[CH:4]=[N:3]O[SiH2]1.CC([CH3:1])=[S:2]
broken S2-N3, C4-H5; formed C1-H5
reaction energy 2.2 ± 0.7 kcal/mol   barrier 43.1 ± 0.7 kcal/mol

C=C(C)S[N:1]1CCC[SiH2:2][O:3]1>>C=C(C)S[N:1]1CCC[SiH:2]1[OH:3]
broken N1-O3, Si2-H4; formed N1-Si2, O3-H4
reaction energy -69.8 ± 0.7 kcal/mol   barrier 44.4 ± 2.1 kcal/mol

C=C(C)S[N:1]1CCC[SiH2:2][O:3]1>>C=C(C)S[NH+:1]1CCC[SiH:2]1[O-:3]
broken N1-O3, Si2-H4; formed N1-Si2, N1-H4
reaction energy -37.6 ± 0.7 kcal/mol   barrier 50.0 ± 2.1 kcal/mol

---

CC1=CC(=[O:1])C([SH:2])O1>>CC1=[O+]C([S-:2])C([OH:1])=C1
broken S2-H3; formed O1-H3
reaction energy 20.6 ± 0.6 kcal/mol   barrier 21.7 ± 0.6 kcal/mol

CC1=[CH:1]C(=O)[CH:2]([SH:3])[O:4]1>>CC([CH2:1]C(=O)[CH:2]=[S:3])=[O:4]
broken C2-O4, S3-H5; formed C1-H5
reaction energy 8.8 ± 0.6 kcal/mol   barrier 40.7 ± 0.6 kcal/mol

CC1=CC(=[O:1])[CH:2](S)O1>>Cc1cc([OH:1])[c:2](S)o1
broken C2-H3; formed O1-H3
reaction energy 2.6 ± 0.6 kcal/mol   barrier 71.0 ± 0.6 kcal/mol

CC1=[CH:1]C(=[O:2])C(S)O1>>CC1=[C:1]=C([OH:2])C(S)O1
broken C1-H3; formed O2-H3
reaction energy 54.0 ± 0.6 kcal/mol   barrier 79.8 ± 0.6 kcal/mol

---

CC(=[S:1])[C:2]1(Cl)C[CH2:4][CH2:3]1>>C/C([SH:1])=[C:2](\Cl)C[CH:4]=[CH2:3]
broken C2-C3, C4-H5; formed S1-H5
reaction energy 0.5 ± 0.6 kcal/mol   barrier 45.2 ± 2.1 kcal/mol

C[C:1](=[S:2])[C:3]1(Cl)CC[CH2:4]1>>C[C@:1]12[S:2][C@@:3]1(Cl)CC[CH2:4]2
broken C3-C4; formed C1-C4, S2-C3
reaction energy -22.3 ± 0.6 kcal/mol   barrier 46.0 ± 0.6 kcal/mol

CC(=S)[C:1]1([Cl:2])CC[CH2:3]1>>CC(=S)[C:1]1=[CH:3]CC1.[ClH:2]
broken C1-Cl2, C3-H4; formed Cl2-H4
reaction energy 17.1 ± 0.6 kcal/mol   barrier 53.5 ± 0.6 kcal/mol

CC(=S)[C:1]1([Cl:2])C[CH2:4][CH2:3]1>>CC(=S)[C:1]1([CH2:3][Cl:2])C[CH2:4]1
broken C1-Cl2, C3-C4; formed C1-C4, Cl2-C3
reaction energy 1.1 ± 0.6 kcal/mol   barrier 61.9 ± 0.6 kcal/mol

CC(=S)[C:1]1(Cl)[CH2:2][CH2:3][CH2:4]1>>CC(=S)[C:1](Cl)=[CH2:4].[CH2:2]=[CH2:3]
broken C1-C2, C3-C4
reaction energy 24.4 ± 0.6 kcal/mol   barrier 73.6 ± 2.1 kcal/mol

CC(=S)C1(Cl)[CH2:1][CH2:2][CH2:3]1>>CC(=S)C(Cl)([CH3:1])[CH:3]=[CH2:2]
broken C1-C2, C3-H4; formed C1-H4
reaction energy -1.5 ± 0.6 kcal/mol   barrier 81.3 ± 2.1 kcal/mol

---

C(=[CH:3]\S[C:2]#[CH:1])/[CH3:4]>>C([CH:3]1S[C:2]1=[CH2:1])=[CH2:4]
broken C4-H5; formed C1-H5, C2-C3
reaction energy -12.1 ± 0.4 kcal/mol   barrier 49.9 ± 0.5 kcal/mol

C/[CH:4]=[CH:3]/[S:2]C#[CH:1]>>C(=[CH2:1])=[S:2].C[C:4]#[CH:3]
broken S2-C3, C4-H5; formed C1-H5
reaction energy 19.3 ± 0.4 kcal/mol   barrier 51.9 ± 0.4 kcal/mol

C#[C:1][S:2]/C=C/[CH3:3]>>C#[CH:1].C(C=[CH2:3])=[S:2]
broken C1-S2, C3-H4; formed C1-H4
reaction energy 20.5 ± 0.4 kcal/mol   barrier 73.2 ± 0.4 kcal/mol

---

C1C[C@@H:3]2[C@@:2]1([Br:1])[PH:4]2>>C1C[CH:3]([Br:1])[C:2]1=[PH:4]
broken Br1-C2, C3-P4; formed Br1-C3
reaction energy -0.9 ± 0.4 kcal/mol   barrier 45.2 ± 2.0 kcal/mol

C1C[C@@H:3]2[C@@:2]1([Br:1])[PH:4]2>>C1C[CH:3]=[C:2]1[PH:4][Br:1]
broken Br1-C2, C3-P4; formed Br1-P4
reaction energy -15.9 ± 0.4 kcal/mol   barrier 46.1 ± 2.1 kcal/mol

Br[C@@:1]12P[C@@H:4]1[CH2:3][CH2:2]2>>Br[C:1](P[CH:4]=[CH2:3])=[CH2:2]
broken C1-C4, C2-C3
reaction energy -4.0 ± 0.4 kcal/mol   barrier 64.0 ± 2.0 kcal/mol

---

C=C[C:1]1(F)O[CH2:2]1>>C=C[C-:1](F)[O+]=[CH2:2]
broken C1-C2
reaction energy 40.0 ± 2.0 kcal/mol   barrier 50.4 ± 2.0 kcal/mol

C=C[C:1]1(F)[CH2:2][O:3]1>>C=C[CH:1](F)[CH:2]=[O:3]
broken C1-O3, C2-H4; formed C1-H4
reaction energy -13.7 ± 0.4 kcal/mol   barrier 51.6 ± 2.0 kcal/mol

C=C[C:1]1([F:2])[CH2:3][O:4]1>>C=C[C:1]([CH2:3][F:2])=[O:4]
broken C1-F2, C3-O4; formed F2-C3
reaction energy -18.5 ± 0.4 kcal/mol   barrier 61.7 ± 0.4 kcal/mol

F[C:2]1(C=[CH2:1])[CH2:3][O:4]1>>F/[C:2](=C/[CH3:1])[CH:3]=[O:4]
broken C2-O4, C3-H5; formed C1-H5
reaction energy -17.9 ± 0.4 kcal/mol   barrier 69.7 ± 2.0 kcal/mol

C=[CH:1][C:2]1([F:3])CO1>>C=[C:1]=[C:2]1CO1.[FH:3]
broken C1-H4, C2-F3; formed F3-H4
reaction energy 41.3 ± 0.4 kcal/mol   barrier 75.8 ± 0.4 kcal/mol

C=[CH:1][C:2]1(F)C[O:3]1>>C=[C:1]=[C:2](F)C[OH:3]
broken C1-H4, C2-O3; formed O3-H4
reaction energy 9.5 ± 0.4 kcal/mol   barrier 76.9 ± 0.4 kcal/mol

---

CC(C)=C(C)[C:1](C)([OH:2])[PH:3][SiH3]>>CC(C)=C(C)[C:1](C)=[O:2].[SiH3][PH2:3]
broken C1-P3, O2-H4; formed P3-H4
reaction energy 5.2 ± 0.7 kcal/mol   barrier 45.3 ± 0.7 kcal/mol

CC(=C(C)[C:2](C)(O)[PH:3][SiH3])[CH3:1]>>CC(/C(C)=[C:2](\C)O)=[CH2:1].[SiH3][PH2:3]
broken C1-H4, C2-P3; formed P3-H4
reaction energy 15.1 ± 0.7 kcal/mol   barrier 47.5 ± 2.1 kcal/mol

CC(C)=C(C)[C:1](P[SiH3])([CH3:2])[OH:3]>>CC(C)=C(C)[C:1](P[SiH3])=[O:3].[CH4:2]
broken C1-C2, O3-H4; formed C2-H4
reaction energy 1.6 ± 0.7 kcal/mol   barrier 87.1 ± 0.7 kcal/mol

---

C=[C:1]1N=C(C)[C:2]1=O>>C=[C:1]=NC(C)=[C:2]=O
broken C1-C2
reaction energy 12.3 ± 0.5 kcal/mol   barrier 40.2 ± 0.5 kcal/mol

C=C1C(=O)[C:2]([CH3:3])=[N:1]1>>C=C1C(=O)[CH:2]2[N:1]1[CH2:3]2
broken C3-H4; formed N1-C3, C2-H4
reaction energy 19.3 ± 0.5 kcal/mol   barrier 70.5 ± 2.1 kcal/mol

C=C1C(=O)C([CH3:2])=[N:1]1>>C=C1C(=O)C(=[CH2:2])[NH:1]1
broken C2-H3; formed N1-H3
reaction energy 3.5 ± 0.5 kcal/mol   barrier 80.2 ± 0.5 kcal/mol

CC1=[N:3][C:2](=[CH2:1])C1=O>>CC(C(=O)[C:2]#[CH:1])=[NH:3]
broken C1-H4, C2-N3; formed N3-H4
reaction energy 9.3 ± 0.5 kcal/mol   barrier 92.0 ± 0.5 kcal/mol

C[C:4]1=[N:3][C:2](=[CH2:1])C1=O>>C[C:4](C(=O)[C:2]#[N:3])=[CH2:1]
broken C1-C2, N3-C4; formed C1-C4
reaction energy -20.7 ± 0.5 kcal/mol   barrier 102.0 ± 0.5 kcal/mol

---

C#CCCC(/C(C)=N\[CH3:2])=[O:1]>>C#CCC/C(=C(\C)N=[CH2:2])[OH:1]
broken C2-H3; formed O1-H3
reaction energy 1.6 ± 0.7 kcal/mol   barrier 37.7 ± 0.7 kcal/mol

C#CCCC(=O)/C([CH3:1])=[N:2]\C>>C#CCCC(=O)C(=[CH2:1])[NH:2]C
broken C1-H3; formed N2-H3
reaction energy -4.8 ± 0.7 kcal/mol   barrier 64.5 ± 0.7 kcal/mol

C#CC[CH2:1][C:2](=O)/C(C)=N\[CH3:3]>>C#CC[CH3:1].CC(N=[CH2:3])=[C:2]=O
broken C1-C2, C3-H4; formed C1-H4
reaction energy 31.2 ± 0.7 kcal/mol   barrier 82.4 ± 0.7 kcal/mol

C/N=C(/C)C([CH2:3]C[C:2]#[CH:1])=[O:4]>>C/N=C(/C)C1=[CH:3]C[CH:2]=[CH:1][O:4]1
broken C3-H5; formed C1-O4, C2-H5
reaction energy -19.6 ± 0.7 kcal/mol   barrier 86.5 ± 0.7 kcal/mol

---

NC(OCF)[OH:1].[SiH3]C1[CH:2]=C[NH:3]1>>NC(OCF)[OH:1].[SiH3]C1[CH2:2]C=[N:3]1
broken O1-H4, N3-H5; formed O1-H5, H4-C2
reaction energy -7.7 ± 0.8 kcal/mol   barrier 33.4 ± 0.8 kcal/mol

NC(OCF)[OH:1].[SiH3]C1N[CH:3]=[CH:2]1>>N[C@H](OCF)[O:1][C@@H:2]1[C@@H]([SiH3])N[CH2:3]1
broken O1-H4; formed O1-C2, H4-C3
reaction energy -17.0 ± 0.8 kcal/mol   barrier 60.4 ± 0.8 kcal/mol

---

CS/[C:1](N)=N/[OH:2].NC/[C:3](S)=[CH:4]\Cl>>CS[C@:1](N)(N=[O:2])[C@@:3](S)(CN)[CH2:4]Cl
broken O2-H5; formed C1-C3, H5-C4
reaction energy 0.2 ± 0.8 kcal/mol   barrier 36.3 ± 0.9 kcal/mol

CS/[C:1](N)=N/[OH:2].NC/[C:3](S)=[CH:4]\Cl>>CS[C@:1](N)(N=[O:2])[C@H:4](Cl)[C@H:3](S)CN
broken O2-H5; formed C1-C4, H5-C3
reaction energy 2.0 ± 0.8 kcal/mol   barrier 39.5 ± 0.9 kcal/mol

---

CS[C:1](N)(C(C)C)[Cl:2]>>CS[C:1](=[NH2+])C(C)C.[Cl-:2]
broken C1-Cl2
reaction energy 1.4 ± 0.6 kcal/mol   barrier 12.6 ± 0.6 kcal/mol

CS[C:1](C(C)C)([NH2:2])[Cl:3]>>CS[C:1](C(C)C)=[NH:2].[ClH:3]
broken C1-Cl3, N2-H4; formed Cl3-H4
reaction energy 7.8 ± 0.6 kcal/mol   barrier 13.6 ± 0.6 kcal/mol

CC(C)[C:2](Cl)([S:1]C)[NH2:3]>>CC(C)[C:2](Cl)=[NH:3].C[SH:1]
broken S1-C2, N3-H4; formed S1-H4
reaction energy 13.1 ± 0.6 kcal/mol   barrier 53.8 ± 0.6 kcal/mol

CC(C)C(Cl)([S:2][CH3:1])[NH2:3]>>CC(C)C(Cl)([S-:2])[NH2+:3][CH3:1]
broken C1-S2; formed C1-N3
reaction energy 21.4 ± 0.6 kcal/mol   barrier 75.1 ± 0.6 kcal/mol